Easiest computed reactions found for FCc1ccc(F)cc1, by partner (gas phase, electronic energies; relative to the pair in contact; products in contact; ±0.8 kcal/mol)

| partner | products | barrier (kcal/mol) | reaction energy (kcal/mol) |
|---|---|---|---|
| methoxide | CO.FCc1[c-]cc(F)cc1 | 6.7 | +6.4 |
| ammonium | F.N.[CH2+]c1ccc(F)cc1 | 19.4 | +18.6 |
| hydroperoxide ion | OOC1[CH-]C(F)=CC=C1CF | 9.5 | +2.7 |
| cyanomethanide | N#CCC1C=C(F)[CH-]C=C1CF | 13.8 | +1.1 |
| hydroxide | FCc1[c-]cc(F)cc1.O | 6.8 | +5.0 |